Lowest calculated barriers found (gas phase, electronic energies; reactants and products apart; closed-shell steps only; machine-learned potential)

Reactions of CO[C@@H]1N=C[C@]1(C)Cl
  CO/C=N/C=C(/C)Cl   barrier 30.4 ± 0.6 kcal/mol, reaction energy -18.9 ± 0.6 kcal/mol
  C=O.CC1(Cl)C=NC1   barrier 50.9 ± 0.6 kcal/mol, reaction energy 12.8 ± 0.6 kcal/mol
  C=C1C=NC1OC.Cl   barrier 61.6 ± 0.6 kcal/mol, reaction energy 19.5 ± 0.6 kcal/mol
  C#N.CO/C=C(/C)Cl   barrier 63.2 ± 0.6 kcal/mol, reaction energy 1.2 ± 0.6 kcal/mol
  [C-]#[N+][C@@H](OC)[C@@H](C)Cl   barrier 74.4 ± 0.6 kcal/mol, reaction energy -7.0 ± 0.6 kcal/mol


Reactions of N=NCCSCC(N)=O
  CCSCC(N)=O.N#N   barrier 53.5 ± 0.6 kcal/mol, reaction energy -54.7 ± 0.6 kcal/mol
  N=NCCSCC(=N)O   barrier 53.8 ± 0.6 kcal/mol, reaction energy 16.0 ± 0.6 kcal/mol
  C=C(N)O.N=NCC=S   barrier 58.1 ± 0.6 kcal/mol, reaction energy 47.3 ± 0.6 kcal/mol
  N=NCCS/C=C(\N)O   barrier 66.8 ± 0.6 kcal/mol, reaction energy 19.3 ± 0.6 kcal/mol
  C1CSN=N1.CC(N)=O   barrier 77.2 ± 2.1 kcal/mol, reaction energy 2.1 ± 0.6 kcal/mol
  N=NCCNC(=O)CS   barrier 87.4 ± 0.7 kcal/mol, reaction energy 4.5 ± 0.6 kcal/mol
  CSCCN=N.N=C=O   barrier 91.5 ± 0.6 kcal/mol, reaction energy 18.2 ± 0.6 kcal/mol


Reactions of CC1=C(Cl)P1C.S=C1NOCO1
  CP1[C@@H](Cl)[C@]1(C)SC1=NOCO1   barrier 17.1 ± 0.8 kcal/mol, reaction energy -32.1 ± 0.8 kcal/mol
  C[C@@H]1P(C)[C@@]1(Cl)SC1=NOCO1   barrier 19.6 ± 0.9 kcal/mol, reaction energy -30.1 ± 0.8 kcal/mol
  C=C1P(C)[C@@]1(Cl)S[C@@H]1NOCO1   barrier 43.4 ± 0.9 kcal/mol, reaction energy -5.5 ± 0.8 kcal/mol
  CC1=C(Cl)P1C.SC1=NOCO1   barrier 49.1 ± 0.9 kcal/mol, reaction energy 3.0 ± 0.8 kcal/mol


Reactions of CCP(O)CC.N=NC1CC1=S
  CCP(O)CCC(=S)CCN=N   barrier 57.9 ± 0.8 kcal/mol, reaction energy -40.8 ± 0.8 kcal/mol